Calculated reaction energies (gas phase, no zero-point energy; reactants and products apart)

Start: CO[SiH2]/C(C)=N\O
1. CC#N.CO[SiH2]O; energy change -59 ± 1 kcal/mol
2. CO[SiH2]C(C)N=O; energy change 17 ± 1 kcal/mol  ([1,3] hydrogen shift)
3. C=C(NO)[SiH2]OC; energy change 14 ± 1 kcal/mol  ([1,3] hydrogen shift)

Start: C/N=C1\OC1(C)C=S
1. CN1C(=O)C1(C)C=S; energy change -6 ± 1 kcal/mol  ([1,3] shift of a group)
2. CN1C(=O)C2(C)[CH-][S+]12; energy change 22 ± 1 kcal/mol
3. CN=C=[O+]/C(C)=C/[S-]; energy change 39 ± 2 kcal/mol  (ring opening)
4. C=C(C=S)/C(O)=N/C; energy change -23 ± 1 kcal/mol

Start: C/C=N\CSN.S=C1CON1
1. C[C@@H](/N=C\SN)S[C@@H]1CON1; energy change -13 ± 1 kcal/mol  (addition)